Lowest calculated barriers found (electronic energies, gas phase; relative to separate molecules; products apart, ions in contact; machine-learned potential)

**CC(N)CPO.ClN1NC2=NSN=C21**
* CC(N)C[PH](=O)c1nsnc1NNCl, Ea = 0.77 ± 0.04 eV, ΔE -3.57 ± 0.04 eV
* CC(N)CP(O)C12N=[SH]N=C1NN2Cl, Ea = 2.01 ± 0.05 eV, ΔE 0.64 ± 0.04 eV  (addition)


**C=C([SiH3])C(C)(C)NCO**
* C=C([SiH3])C(C)(C)N.C=O, Ea = 1.83 ± 0.03 eV, ΔE 0.73 ± 0.03 eV  (loss of formaldehyde)
* CC(C)=C(C)[SiH3].N=CO, Ea = 1.98 ± 0.03 eV, ΔE 0.16 ± 0.03 eV
* C=NC(C)(C)C(=C)[SiH3].O, Ea = 2.47 ± 0.03 eV, ΔE 0.55 ± 0.03 eV  (loss of water)
* CC1(C)NCOCC1[SiH3], Ea = 2.85 ± 0.03 eV, ΔE -0.46 ± 0.03 eV
* C=C[SiH3].CC(C)=NCO, Ea = 4.33 ± 0.03 eV, ΔE 0.82 ± 0.03 eV


**C=C1[C]N(Br)O1.CCC(Cl)N=N**
* C=C1C=NO1.CCC(Cl)[N+]#N.[Br-], Ea = 0.69 ± 0.04 eV, ΔE -1.48 ± 0.09 eV  (loss of bromide)


**C=C(CC)C(C)Cl**
* C=CC(=C)CC.Cl, Ea = 2.24 ± 0.02 eV, ΔE 0.73 ± 0.02 eV  (loss of hydrogen chloride)
* C#CCC.CCCl, Ea = 4.98 ± 0.09 eV, ΔE 1.59 ± 0.02 eV